Calculated reactions, lowest barriers found (gas phase, no zero-point energy; reactants and products apart; closed-shell steps only)

reaction, reaction energy, barrier (kcal/mol)
CCO/C=C(/C)OC>>C=C.COC(C)C=O  10.4 ± 0.3  49.6 ± 0.3
CNC(=O)C=O.[C-]#[N+]C(=O)N=S>>CNC(=O)C(C#N)OSN=C=O  -52.4 ± 2.2  9.6 ± 2.2
CNC(=O)C=O.[C-]#[N+]C(=O)N=S>>[C-]#[N+]C(=O)NSN(C)C(=O)C=O  -40.6 ± 2.2  14.1 ± 2.2
CNC(=O)C=O.[C-]#[N+]C(=O)N=S>>[C-]#[N+]C(=O)NSO/C(C=O)=N\C  -19.4 ± 2.2  35.6 ± 2.2
C/C=N\O/C=C(\F)P>>C=CN1O[C@@H]1[C@@H](F)P  20.1 ± 0.6  60.8 ± 0.6
C/C=N\O/C=C(\F)P>>C/C=N\OCC(F)=P  1.8 ± 0.6  62.9 ± 0.6
C/C=N\O/C=C(\F)P>>C/C=N\OC=C=P.F  20.5 ± 0.6  63.9 ± 0.6
C/C(C=O)=C(\F)C1CO1>>CC(=C/O)/C(F)=C1\CO1  19.4 ± 0.7  38.5 ± 0.6
C/C(C=O)=C(\F)C1CO1>>CC1=CO[C@@]1(F)[C@H]1CO1  20.7 ± 0.6  45.4 ± 0.6
C/C(C=O)=C(\F)C1CO1>>CC1(C=O)COC=C1F  -13.6 ± 0.7  52.7 ± 0.6
C/C(C=O)=C(\F)C1CO1>>CC1=COCOC=C1F  -10.6 ± 0.7  53.7 ± 2.1
C/C(C=O)=C(\F)C1CO1>>CC(C=O)/C(F)=C\C=O  -21.1 ± 0.6  57.1 ± 2.1